Calculated relative energies of isomers, kcal/mol (gas phase, no zero-point energy; best shapes found; ±0.8 kcal/mol)

C[C@@H]1[C@@H](C)C(=S)N=C(O)[C@H]1C < C[C@H]1[C@@H](C)C(=S)N=C(O)[C@H]1C < CC[C@H]1CC(=S)N=C(O)[C@H]1C < CCC(C)/C(C)=C(/O)N=C=S < CC/C=C(C)/C(O)=N\C(C)=S < C/C=C(C)/C(O)=N\C(=S)CC < C=C(/C(O)=N\C=S)C(C)CC
0.0, 0.7, 1.6, 17.2, 19.7, 19.8, 28.6